Calculated reactions, lowest barriers found (gas phase, electronic energies; reactants and products apart; closed-shell steps only; machine-learned potential)

Start: CC(O)(C#N)c1ccc(C#N)cc1

| product | barrier (kcal/mol) | reaction energy (kcal/mol) |
|---|---|---|
| C=C(C#N)c1ccc(C#N)cc1.O | 72.8 ± 0.9 | 9.8 ± 0.9 |

Start: C=CC(=O)CCCO.CCO

| product | barrier (kcal/mol) | reaction energy (kcal/mol) |
|---|---|---|
| CCOCCC(=O)CCCO | 41.2 ± 0.4 | -15.2 ± 0.4 |
| C=CC(=O)OCC.CCCO | 70.1 ± 0.4 | -12.4 ± 0.4 |

Start: C=P.CC(=O)/C=C/c1ccccc1

| product | barrier (kcal/mol) | reaction energy (kcal/mol) |
|---|---|---|
| CC(=O)[C@@H]1C=C2C=CC=C[C@@H]2PC1 | 14.9 ± 0.9 | -14.9 ± 0.9 |
| CPOC(C)=C=Cc1ccccc1 | 32.9 ± 0.9 | -10.4 ± 0.9 |

Start: O=C(/C=C/c1ccc(Cl)cc1)CC1CO1

| product | barrier (kcal/mol) | reaction energy (kcal/mol) |
|---|---|---|
| O=C(/C=C/CO)/C=C/c1ccc(Cl)cc1 | 56.0 ± 1.1 | -10.8 ± 1.1 |

Start: CC(C)CC(C)(O)C#N

| product | barrier (kcal/mol) | reaction energy (kcal/mol) |
|---|---|---|
| C=C(C)C.CC(O)=C=N | 72.1 ± 0.7 | 52.2 ± 0.6 |
| C/C(C#N)=C\C(C)C.O | 74.6 ± 0.6 | 8.8 ± 0.6 |
| CC(=O)C#N.CC(C)C | 91.9 ± 0.6 | 14.8 ± 0.6 |
| C.CC(C)CC(=O)C#N | 92.1 ± 0.7 | 12.2 ± 0.6 |

Start: N#CC(O)(C#N)Cc1ccc(Cl)cc1

| product | barrier (kcal/mol) | reaction energy (kcal/mol) |
|---|---|---|
| N#CC(=O)Cc1ccc(Cl)cc1.[C-]#[NH+] | 69.2 ± 1.0 | 27.5 ± 1.0 |
| Cc1ccc(Cl)cc1.N#CC(=O)C#N | 94.9 ± 1.0 | 22.9 ± 1.0 |